[R]CC(=O)SC with methanethiol (addition): calculated barriers for 16 substituents R (electronic energies, gas phase; relative to separate molecules; lowest routes found; ±0.03 eV)

R = isopropyl: CS.CSC(=O)CC(C)C → CSC(O)(CC(C)C)SC

barrier, reaction energy (eV)
- methoxy  1.70  -0.17
- cyano  1.70  -0.14
- ethyl  1.70  -0.03
- chloromethyl  1.70  +0.09
- trifluoromethoxy  1.72  -0.20
- formyl  1.72  -0.13
- oxiranyl  1.72  -0.15
- silyl  1.75  0.00
- propynyl  1.75  -0.10
- H  1.76  -0.06
- vinyl  1.82  -0.05
- aminomethyl  1.83  -0.03
- trimethylsilyl  1.84  +0.09
- isopropyl  1.85  +0.07
- dimethylamino  1.88  -0.16
- trifluoromethyl  1.94  -0.07